Isomers, calculated energies in kJ/mol (electronic energies, gas phase; best shapes found; machine-learned potential, ±3 kJ/mol)

| isomer | energy |
|---|---|
| N=C1CCSC1C(F)(F)F | 0 |
| N#CCCSCC(F)(F)F | 7 |
| N=C=CCSCC(F)(F)F | 113 |